[1,4] hydrogen shift, calculated reaction energy (gas phase, electronic energies; closed-shell steps only; machine-learned potential)

(reaction energy; eV)
ONCC1=CSCS1>>[O-]NCC1C=[S+]CS1  +1.60 ± 0.09
O=C(F)C1BC1>>[OH+]=C(F)C1[BH-]=C1  +1.26 ± 0.02
NC1=C(N=O)CO1>>[NH2+]=C1OC=C1[N-]O  +1.58 ± 0.02
CN1CSC(Cl)SC1=C=N>>C[N+]1=CSC(Cl)S/C1=C\[NH-]  +0.16 ± 0.03
C/C(=[O+]\Cl)C1=C(Cl)O[BH2-]C1>>CC(OCl)C1=C(Cl)OBC1  -1.48 ± 0.03
C=C(C)SNS>>CC(C)=S=NS  +0.71 ± 0.02
C=C=C1[C@H](N)[C@@H](F)N1S>>C=CC1=[N+]([S-])[C@H](F)[C@H]1N  -0.78 ± 0.03
O=C1CCC(=[OH+])O1>>OC1=CCC(O)=[O+]1  +0.80 ± 0.01
NC1=C(N=O)CO1>>N=C1OC/C1=[NH+]\[O-]  -0.22 ± 0.02
C=CC1=C(OS)OCC1>>C=CC1CC[O+]=C1O[S-]  +0.38 ± 0.03